Isomers by computed energy, kcal/mol (electronic energies, gas phase; best shapes found; from a machine-learned potential, ±0.6 kcal/mol)

Nc1cc[nH]n1  0
Nc1ccn[nH]1  3
N=c1cc[nH][nH]1  22
NC1=CCN=N1  24
N=C1CC=[NH+][N-]1  36
NC1=N[NH2+][C-]=C1  62

NCc1cc(Br)n[nH]1  0
NCc1cc(Br)[nH]n1  2
NCC1=CC(Br)N=N1  28
N/C=C1\C=C(Br)NN1  34
BrC1=CC2(CN2)NN1  50

CN(C)c1cc[nH]n1  0
CN(C)c1ccn[nH]1  2
CN(C)C(=N)C=C=N  19
CN(C)C1C=CN=N1  32

O=C(O)c1ccn[nH]1  0
O=C(O)c1cc[nH]n1  1
O=C(O)C1=CCN=N1  31
O=C(O)C1=N[NH2+][C-]=C1  77

CC(=S)CC(F)N(C)N  0
C/C(S)=C\C(F)N(C)N  5
CN1[NH2+][C@](C)([S-])C[C@H]1F  12

C=CCc1ccn[nH]1  0
C=CCc1cc[nH]n1  0
C=CCC1=CCN=N1  26
C[C@H]1C[C@]12C=CN=N2  28
C1=CN2NCC=C2C1  30
C=CCC1=N[NH2+][C-]=C1  69

OCCc1ccn[nH]1  0
OCCc1cc[nH]n1  2
OCCC1=CCN=N1  27
OCCC1=N[NH2+][C-]=C1  71

Cc1cc(C(N)=O)n[nH]1  0
Cc1cc(C(N)=O)[nH]n1  1
Cc1cc(C(=N)O)[nH]n1  16
CC1=CC(C(N)=O)N=N1  30

C[C@@H]1OC[C@@H](Cl)CO1  0
ClC1COCCOC1  16
C=COCC(Cl)CO  21
C=C(Cl)COCCO  23

C=C1O[C@H](CO)N[C@@]1(C)O  0
CC(=O)C(C)(O)/N=C\CO  2
C=C(OC(N)CO)C(C)=O  7
C=C(O)C(C)(O)/N=C/CO  9
C=C(O)C(=C)OC(N)CO  22